Loss of acetylene, calculated (gas phase, electronic energies; products apart; closed-shell steps only; from a machine-learned potential)

reaction energy in kcal/mol
C#CC(C)NCOC | C#C.C/C=N/COC | 18.4 ± 0.6
C=CCC(=C)CNC | C#C.C=C(C)CNC | 37.2 ± 0.6
C#CB(O)O | C#C.O=BO | 34.8 ± 0.3
C=C[C@H]1C(C)=CC[C@@H]1C | C#C.CC1=CC(C)CC1 | 39.8 ± 0.4
C#CCN | C#C.C=N | 24.7 ± 0.3
C=CC(C=C)C(C)(N)F | C#C.C/C=C\C(C)(N)F | 39.6 ± 0.6
C=CN(C)N=S | C#C.C/N=N\S | 40.5 ± 0.4
C#CSC | C#C.C=S | 28.1 ± 0.3
C#C[Si](C)(C)C | C#C.C=[Si](C)C | 64.2 ± 0.4
C#CP(C)C | C#C.C=PC | 36.3 ± 0.3
C#CC(C)(C)C | C#C.C=C(C)C | 27.1 ± 0.3
C#CC(C)(C)CNC | C#C.C=C(C)CNC | 28.2 ± 0.6